Easiest calculated reactions found for COCOCCCl, by partner (gas phase, no zero-point energy; relative to separate molecules; products apart, ions in contact; closed-shell steps only; from a machine-learned potential)

- silane → COC.[SiH3]OCCCl (barrier 64.6 ± 0.6 kcal/mol, reaction energy -29.3 ± 0.6 kcal/mol)
- hydroxylamine → COCOCC[NH2+]O.[Cl-] (barrier 60.6 ± 0.6 kcal/mol, reaction energy -13.5 ± 0.6 kcal/mol)
- hydrazoic acid → COCOCC[Cl+][NH-].N#N (barrier 47.0 ± 0.7 kcal/mol, reaction energy 30.1 ± 0.7 kcal/mol)
- dimethylborane → COCOC(CCl)B(C)C.[H][H] (barrier 37.5 ± 0.7 kcal/mol, reaction energy 5.8 ± 0.7 kcal/mol)
- formonitrile oxide → C=CCl.COCO/C=N\O (barrier 54.3 ± 0.8 kcal/mol, reaction energy -8.3 ± 0.7 kcal/mol)
- water → COCO.OCCCl (barrier 74.0 ± 0.6 kcal/mol, reaction energy 2.2 ± 0.6 kcal/mol)
- ozone → OOOCOCOCCCl (barrier 24.3 ± 2.1 kcal/mol, reaction energy -47.3 ± 0.7 kcal/mol)